Calculated reactions, lowest barriers found (electronic energies, gas phase; products apart; closed-shell steps only)

reaction, barrier, reaction energy (kcal/mol)
C/C=C(/C)CC>>C.C=CC(=C)C  80.7 ± 2.0  17.7 ± 0.2
C/C=C(/C)CC>>CCC1(C)CC1  85.8 ± 2.0  6.9 ± 0.2
C/C=C(/C)CC>>C=CC(=C)CC.[H][H]  91.5 ± 0.3  34.4 ± 0.2
COC1CC(O)=C(C)P1>>CC1=C(O)CC=P1.CO  50.5 ± 0.6  9.2 ± 0.6
COC1CC(O)=C(C)P1>>CO[C@@H]1CC(=O)[C@H](C)P1  65.2 ± 0.6  -7.7 ± 0.6
COC1CC(O)=C(C)P1>>COC/C=C(/O)C(C)=P  83.0 ± 0.6  22.0 ± 0.6
COC1CC(O)=C(C)P1>>CO[C@@H]1C[C@@H](O)C(C)=P1  86.2 ± 2.1  2.9 ± 0.6
COC1CC(O)=C(C)P1>>COC(C)PC(C)=C=O  86.7 ± 0.6  10.3 ± 0.6
N#CSC12CSCSN1C2>>N#CSCC1=NSCSC1  38.4 ± 2.1  -24.2 ± 0.7
N#CSC12CSCSN1C2>>C1=C2CN2SCS1.N=C=S  46.9 ± 0.7  24.2 ± 0.7
N#CSC12CSCSN1C2>>N#CSC1C=NSCSC1  63.4 ± 0.7  -14.8 ± 0.7
N#CSC12CSCSN1C2>>C1=C2CSCSN12.N=C=S  63.7 ± 0.7  49.4 ± 0.7
CCC(P)/C(O)=N\C>>CCC(P)C(=O)NC  32.8 ± 0.6  -13.6 ± 0.6
CCC(P)/C(O)=N\C>>CC[C@@H]1P[C@]1(O)NC  63.9 ± 0.6  13.3 ± 0.6
CCC(P)/C(O)=N\C>>C=N/C(O)=C\CC.P  68.1 ± 0.6  32.2 ± 0.6
CCC(P)/C(O)=N\C>>CCC1P/C1=N\C.O  70.1 ± 0.6  29.3 ± 0.6
CCC(P)/C(O)=N\C>>CCCP.CN=C=O  83.8 ± 0.6  4.4 ± 0.6
CCC(P)/C(O)=N\C>>CC[C@@]1(P)[C@@H](O)N1C  84.5 ± 2.1  26.9 ± 0.6
O=C1COOC1>>C=O.C=O.[C-]#[O+]  19.4 ± 0.3  -28.2 ± 0.3
O=C1COOC1>>OC1=COOC1  83.3 ± 0.2  15.8 ± 0.2
C=C(CC)C(O)NC=O>>C=C(C=O)CC.N=CO  26.6 ± 0.6  20.4 ± 0.6
C=C(CC)C(O)NC=O>>CC/C(=C\O)COC=N  51.7 ± 0.6  18.4 ± 0.6
C=C(CC)C(O)NC=O>>C=C(/C=N/C=O)CC.O  56.6 ± 0.7  18.8 ± 0.6
C=C(CC)C(O)NC=O>>CC[C@@]1(C)O[C@H]1NC=O  64.6 ± 0.6  9.1 ± 0.6
CCC(C)C(=N)OC>>C/C=C(/N)OC.C=C  64.8 ± 0.6  41.0 ± 0.6
CCC(C)C(=N)OC>>CCC(C)C#N.CO  65.9 ± 0.6  11.3 ± 0.6
CCC(C)C(=N)OC>>CC/C(C)=C(/N)OC  74.3 ± 0.6  14.4 ± 0.6
CCC(C)C(=N)OC>>CCC(C)(C=N)OC  124.6 ± 0.6  15.5 ± 0.6
C[C@@H](SN)[C@]1(O)CN1>>CC(SN)C(=O)CN  41.0 ± 0.6  -20.4 ± 0.6
C[C@@H](SN)[C@]1(O)CN1>>[CH2-]/[NH+]=C(/O)C(C)SN  46.4 ± 0.6  25.6 ± 0.6
C[C@@H](SN)[C@]1(O)CN1>>[CH2-]/[NH+]=C(\O)C(C)SN  52.5 ± 0.6  23.4 ± 0.6
C[C@@H](SN)[C@]1(O)CN1>>CC(SN)C1=NC1.O  62.3 ± 0.6  24.1 ± 0.6
C[C@@H](SN)[C@]1(O)CN1>>C/N=C(/O)C(C)SN  66.2 ± 0.6  -16.1 ± 0.6
C[C@@H](SN)[C@]1(O)CN1>>CC(SN)C(=N)CO  73.9 ± 2.1  -14.4 ± 0.6
C[C@@H](SN)[C@]1(O)CN1>>CNC(=O)C(C)SN  78.1 ± 0.6  -32.8 ± 0.6